Computed reactions, easiest found (electronic energies, gas phase; reactants and products apart)

**CC/C(=C/N(N)O)CON**

| product | barrier (kJ/mol) | reaction energy (kJ/mol) |
|---|---|---|
| CCC(/C=N/N)=C\ON.O | 133 ± 3 | -139 ± 3 |
| CC/C(=C/N=N)CON.O | 153 ± 3 | -98 ± 3 |
| CC/C(=C/N=O)CON.N | 184 ± 3 | -9 ± 3 |
| CC/C(=[C-]/N([NH3+])O)CON | 281 ± 3 | 274 ± 3 |

**CCCC(O)(O)Cl**

| product | barrier (kJ/mol) | reaction energy (kJ/mol) |
|---|---|---|
| CCCC(=O)O.Cl | 72 ± 2 | -23 ± 2 |
| CCCC(=O)Cl.O | 187 ± 2 | 13 ± 2 |

**C#CCCCS.O=c1oosc1=O**

| product | barrier (kJ/mol) | reaction energy (kJ/mol) |
|---|---|---|
| O=C1OOSC1(O)C=C=CCCS | 115 ± 4 | -73 ± 4 |
| O=C1SOOC1(O)C=C=CCCS | 119 ± 4 | -64 ± 4 |

**CC(C)(C)[C@H]1N[C@]1(C)F**

| product | barrier (kJ/mol) | reaction energy (kJ/mol) |
|---|---|---|
| CC1=NC1C(C)(C)C.F | 217 ± 3 | 72 ± 3 |
| C=C1NC1C(C)(C)C.F | 246 ± 3 | 107 ± 3 |
| CC(=N)C(F)C(C)(C)C | 255 ± 3 | -62 ± 3 |
| C/C(F)=N/CC(C)(C)C | 263 ± 3 | -78 ± 3 |
| CC(C)(C)[C@]1(C)N[C@H]1F | 525 ± 3 | 10 ± 3 |

**C=CC(C)SN.OCC1C=C1S**

| product | barrier (kJ/mol) | reaction energy (kJ/mol) |
|---|---|---|
| C/C(=C\C[C@H]1[C@H](S)[C@@H]1CO)SN | 96 ± 4 | -204 ± 4 |
| C[C@H]([C@H]1C(=S)[C@@H]1CO)[C@@H](C)SN | 125 ± 4 | -175 ± 4 |

**PCC#CC(S)Cl**

| product | barrier (kJ/mol) | reaction energy (kJ/mol) |
|---|---|---|
| Cl.PCC#CC=S | 156 ± 2 | 42 ± 2 |
| PCC(Cl)=C=CS | 183 ± 2 | -18 ± 2 |
| Cl.PC=C=C=CS | 204 ± 2 | 76 ± 2 |
| C=C=C(P)C(S)Cl | 233 ± 2 | -9 ± 2 |
| PCC(S)=C=CCl | 253 ± 9 | -11 ± 2 |

**CC1(C)CC1(N)Cl**

| product | barrier (kJ/mol) | reaction energy (kJ/mol) |
|---|---|---|
| CC1(C)CC1=N.Cl | 149 ± 2 | 113 ± 2 |
| C=C(N)C(C)(C)Cl | 176 ± 2 | -44 ± 2 |

**CC(=O)C1(O)NCO1**

| product | barrier (kJ/mol) | reaction energy (kJ/mol) |
|---|---|---|
| CC(=O)C(=O)NCO | 161 ± 2 | -120 ± 2 |
| CC(=O)C(=O)OCN | 164 ± 2 | -94 ± 2 |
| C[C@]1(O)O[C@@]12NCO2 | 207 ± 2 | 98 ± 2 |